Calculated barriers (gas phase, electronic energies; ±0.6 kcal/mol)

Start: C/N=C/C/C(C)=C(/Cl)Br
- CC1=C(Cl)N(C)C(Br)C1: activation energy 42.2 kcal/mol
- C=C1C[C@@H](NC)[C@]1(Cl)Br: activation energy 50.3 kcal/mol
- C=N[C@@H]1C[C@]1(C)[C@H](Cl)Br: activation energy 61.6 kcal/mol
- CN/C=C/C(C)=C(/Cl)Br: activation energy 62.1 kcal/mol  ([1,3] hydrogen shift)
- C=N[C@@H]1C[C@@]1(C)[C@@H](Cl)Br: activation energy 68.6 kcal/mol